Loss of acetaldehyde, calculated barrier and reaction energy (gas phase, no zero-point energy; products apart; closed-shell steps only; from a machine-learned potential)

barrier, reaction energy in kcal/mol
CNNC(C)=C=NC(C)O → CC=O.CNNC(C)C#N: 23.9 ± 0.7, -13.5 ± 0.7
CCON(C)C#CC#N → CC=O.CN=C=CC#N: 27.1 ± 0.6, -34.5 ± 0.6
C=CC(CCO)OCC → C/C=C/CCO.CC=O: 48.4 ± 0.4, +3.7 ± 0.4
CNNC(C)=C=NC(C)O → CC=O.CNNC(C)=C=N: 48.9 ± 0.7, +14.4 ± 0.7
CCOC(C)=C=CCl → CC#CCCl.CC=O: 51.8 ± 0.6, +8.4 ± 0.6
CC(=O)P1NO1 → CC=O.N#P=O: 75.0 ± 2.0, +32.0 ± 0.4
CCOC(C)SSN → CC=O.C[CH-][SH+]SN: 76.9 ± 0.6, +58.0 ± 0.6
C=C(NS)C(=C)C(C)O → C=CC(=C)NS.CC=O: 88.1 ± 0.7, +14.9 ± 0.6
CC(O)CCN(C)S → CC=O.CCN(C)S: 90.1 ± 0.6, +13.3 ± 0.6
CNC(C)(C)C(C)O → CC=O.CNC(C)C: 90.4 ± 0.6, +14.0 ± 0.6